Ring closure (ring of 6), calculated barrier and reaction energy (electronic energies, gas phase; machine-learned potential, ±0.6 kcal/mol)

(barrier, reaction energy; kcal/mol)
CN(CN)N=C=C=S | CN1C[NH2+]C([S-])=C=N1 | 38.1 | +30.8
C#C/C(C#CC)=C(/Cl)N=C | CC#CC1=C=CCN=C1Cl | 27.7 | +1.6
CC(C)/C(=C/N)NC#CN=O | CC(C)C1=C[NH2+]C(N=O)=[C-]N1 | 14.8 | +4.3
C=C/N=C(/C)[SiH2]N | C[C-]1N=CC[NH2+][SiH2]1 | 43.8 | +40.4